[1,2] hydrogen shift: 6 computed examples (gas phase, no zero-point energy; closed-shell steps only; machine-learned potential)

(reaction energy, barrier; kcal/mol)
N=C1C=NCN1F → [NH-]c1c[nH]c[n+]1F: 25.6 ± 0.5, 63.2 ± 0.6
CCCN(C#CN)C(S)CS → CCCN([C]C=N)C(S)CS: 8.9 ± 0.8, 71.2 ± 0.8
C/C=N\CC(C)(C=O)CC → C[C]NCC(C)(C=O)CC: 33.9 ± 0.7, 82.8 ± 0.7
[C-]1=CCP=[NH+]1 → [C-]1=CC=[PH]=[NH+]1: -14.9 ± 0.4, 7.6 ± 0.4
C/C(=N\O)C(C)NCO → C/C(=[NH+]\[O-])C(C)NCO: 11.3 ± 0.6, 58.8 ± 0.6
C=C1NCC(=O)N1S → C=C1NCC(=O)[NH+]1[S-]: 31.1 ± 0.6, 52.2 ± 0.6